Calculated reaction energies (gas phase, electronic energies; products apart; closed-shell steps only; machine-learned potential, ±0.5 kcal/mol)

**O=C1CCCC1Br**
1. Br.O=C1C=CCC1; reaction energy 14 kcal/mol  (loss of hydrogen bromide)
2. O=C1CCC(Br)C1; reaction energy -2 kcal/mol
3. OC1=CCCC1Br; reaction energy 9 kcal/mol  ([1,3] hydrogen shift)
4. OC1=C(Br)CCC1; reaction energy 8 kcal/mol  ([1,3] hydrogen shift)
5. CCCC(Br)=C=O; reaction energy 26 kcal/mol
6. O=C1CCC1CBr; reaction energy 18 kcal/mol
7. O=C=CCCCBr; reaction energy 20 kcal/mol
8. O=CCC/C=C/Br; reaction energy 23 kcal/mol
9. C=CC/C(O)=C\Br; reaction energy 31 kcal/mol
10. C=CC(Br)C(=C)O; reaction energy 28 kcal/mol